Addition: 6 computed examples (gas phase, electronic energies; relative to separate molecules; closed-shell steps only; from a machine-learned potential)

(barrier; kJ/mol)
COC(=O)OCOC(F)(F)F.F | COC(O)(F)OCOC(F)(F)F | 144 ± 4
C=CC(=C)C.COC(=O)OCS(C)=O | C/C=C(/C)CC(OC(=O)OC)S(C)=O | 218 ± 9
C=CC=C.COC(=O)OCSC | C=C=CCOC(OC)OCSC | 354 ± 4
CC1(BO)CC1.NC(O)C=O | CC1(B(O)OCC(N)O)CC1 | 79 ± 3
C#CCCOC(=O)OC.C=CO | C=COC(=C)CCOC(=O)OC | 225 ± 2
C#CBC=C.NNC1(O)CO1 | C#C[BH-](C=C)OC1([NH2+]N)CO1 | 168 ± 3